Loss of ethanol, calculated barrier (electronic energies, gas phase; closed-shell steps only)

barrier in eV
C=C=C(CC)C(N)OCC → C=C=C(C=N)CC.CCO: 2.52 ± 0.03
CCOC(C)=C=CO → CC#CC=O.CCO: 1.99 ± 0.01
CCOON → CCO.N=O: 0.78 ± 0.09
CCOC(C)(Br)NO → C=C(Br)NO.CCO: 3.26 ± 0.03
CCOC(=O)NOCO → CCO.O=C=NOCO: 2.48 ± 0.03
CCOC(C)(Br)NO → C/C(Br)=N\O.CCO: 2.65 ± 0.02
CCOC(C)(Br)NO → C/C(Br)=N/O.CCO: 2.65 ± 0.02